Lowest calculated barriers found (electronic energies, gas phase; reactants and products apart; closed-shell steps only)

product, reaction energy, barrier (kcal/mol)

Start: CN1C[SiH2]OC1=O
C[NH+]1C[SiH-]OC1=O	49.5 ± 0.5	67.7 ± 0.5  (hydrogen shift)
CN(C=O)C[SiH]=O	33.7 ± 0.5	73.4 ± 0.5
COC1=NC[SiH2]O1	22.0 ± 0.5	80.4 ± 0.5  ([1,3] shift of a group)
C=NC(=O)O[SiH2]C	10.9 ± 0.5	86.3 ± 2.1
C[N+]1=C(O)O[SiH-]C1	41.5 ± 0.5	96.0 ± 0.5  ([1,4] hydrogen shift)
C[N+]1=C(O)O[SiH2][CH-]1	56.9 ± 0.5	107.5 ± 0.6  ([1,4] hydrogen shift)

---

Start: CC[C@@H](C)[C@@H](F)[C@H](C)CCN
CC/C(C)=C/C(C)CCN.F	13.3 ± 0.8	63.3 ± 0.8  (loss of hydrogen fluoride)

---

Start: C#CCC(C)S.O/C=N/C(O)Br
C=C(C[C@@H](C)S)N(C=O)[C@H](O)Br	-43.9 ± 0.8	33.3 ± 0.8  (addition)
C[C@@H](S)C/C=C/[C@@H](O)/N=C(/O)Br	-34.1 ± 0.8	35.2 ± 0.9  (addition)
C=C(C[C@@H](C)S)O/C=N/[C@H](O)Br	-27.3 ± 0.8	44.1 ± 0.9  (addition)
C[C@@H](S)C/C(=C\O)[C@@H](O)/N=C/Br	-27.2 ± 0.8	77.4 ± 0.9

---

Start: C/C=C(\Cl)CN=C(N)N
C/C=C(\Cl)C/N=C(\[NH-])[NH3+]	35.6 ± 0.6	51.3 ± 0.6  ([1,3] hydrogen shift)
C/C=C\Cl.C=NC(=N)N	28.5 ± 0.6	57.7 ± 0.6
CCC1(Cl)CN=C(N)N1	-16.5 ± 0.6	61.0 ± 0.6
C/C(Cl)=C/CN=C(N)N	-0.8 ± 0.6	70.7 ± 0.7
C[C@@H]1NC(N)=NC[C@H]1Cl	-15.6 ± 0.7	76.1 ± 0.6